Calculated reaction path (electronic energies, gas phase; machine-learned potential, ±0.5 kcal/mol)

CO[C@H]1C[C@]1(S)Br → Br.COC1CC1=S (loss of hydrogen bromide)

14
reactant, positions in Å
C 2.099 -0.298 -0.161
O 1.156 0.422 0.619
C -0.038 -0.256 0.727
C -1.248 0.551 1.049
C -1.114 -0.068 -0.323
S -0.759 0.936 -1.730
Br -2.219 -1.618 -0.645
H 2.306 -1.273 0.286
H 3.007 0.294 -0.179
H 1.735 -0.442 -1.181
H 0.032 -1.260 1.134
H -1.983 0.133 1.719
H -1.104 1.621 1.088
H -1.969 1.503 -1.814

14
transition state, 50.4 kcal/mol above the reactant
C 2.326 -0.101 -0.058
O 1.303 0.488 0.734
C 0.136 -0.242 0.694
C -1.173 0.442 1.044
C -0.863 0.074 -0.342
S -0.932 0.591 -1.893
Br -3.476 -0.958 -0.849
H 2.547 -1.113 0.286
H 3.206 0.524 0.056
H 2.034 -0.132 -1.109
H 0.202 -1.283 0.997
H -1.887 -0.142 1.600
H -1.174 1.511 1.227
H -2.347 0.585 -1.799

14
product, 20.9 kcal/mol relative to the reactant
C 2.414 0.463 0.083
O 1.240 0.578 0.875
C 0.356 -0.456 0.629
C -1.116 -0.167 0.864
C -0.583 -0.304 -0.499
S -0.815 -0.143 -2.072
Br -4.297 0.323 -0.781
H 2.947 -0.463 0.316
H 3.040 1.313 0.328
H 2.167 0.478 -0.980
H 0.715 -1.455 0.869
H -1.727 -0.962 1.270
H -1.386 0.835 1.173
H -3.051 0.201 -1.486

Bond lengths, start to saddle to product (Å; atoms in order): C5–Br7 1.93, 2.86, 3.78; S6–H14 1.34, 1.42, 2.34; Br7–H14 3.34, 2.13, 1.44


FCSCC1CC1 → C=CCCSCF

16
reactant, positions in Å
F 0.214 -0.336 -3.535
C 0.255 -1.396 -2.642
S 1.066 -0.968 -1.118
C -0.205 0.122 -0.419
C 0.333 0.796 0.809
C 0.287 0.061 2.118
C -0.634 1.225 1.875
H 0.820 -2.206 -3.099
H -0.773 -1.703 -2.460
H -0.483 0.852 -1.177
H -1.082 -0.475 -0.163
H 1.189 1.435 0.641
H 1.105 0.197 2.809
H -0.143 -0.930 2.109
H -0.433 2.148 2.396
H -1.680 1.014 1.710

16
transition state, 70.2 kcal/mol above the reactant
F 0.434 -1.504 -3.532
C 0.571 -2.007 -2.248
S 1.132 -0.780 -1.090
C -0.412 0.197 -0.892
C -0.317 1.145 0.245
C -0.263 0.644 1.623
C -0.306 1.378 2.837
H 1.310 -2.804 -2.269
H -0.402 -2.395 -1.947
H -0.585 0.739 -1.818
H -1.218 -0.525 -0.748
H -0.049 2.175 0.058
H 0.857 0.688 1.310
H -0.487 -0.417 1.709
H -0.245 0.848 3.772
H -0.183 2.452 2.845

16
product, -4.9 kcal/mol relative to the reactant
F 0.248 -1.532 -3.339
C 0.153 -2.110 -2.084
S 1.019 -1.184 -0.838
C -0.066 0.267 -0.769
C 0.370 1.205 0.355
C 0.181 0.621 1.721
C -0.644 1.128 2.636
H 0.604 -3.099 -2.128
H -0.905 -2.180 -1.839
H -0.010 0.777 -1.728
H -1.089 -0.072 -0.604
H -0.209 2.127 0.273
H 1.419 1.470 0.203
H 0.748 -0.273 1.953
H -0.756 0.670 3.608
H -1.224 2.020 2.434

Changing bonds at start, saddle and product (Å; atoms numbered as listed): C5–C7 1.50, 2.60, 2.50; C6–H13 1.08, 1.16, 2.13; C5–H13 2.23, 1.65, 1.09